Computed reactions, easiest found (gas phase, no zero-point energy; products apart; closed-shell steps only; machine-learned potential, ±2 kJ/mol)

CCOC(Cl)C#N

| product | reaction energy (kJ/mol) | barrier (kJ/mol) | kind |
|---|---|---|---|
| CC=O.N=C=CCl | +132 | 279 | loss of acetaldehyde |
| CCCl.N#CC=O | +42 | 296 |  |
| C[C@@H]1N[C][C@H](Cl)O1 | +106 | 342 |  |
| CC.N#CC(=O)Cl | +19 | 398 | loss of ethane |
| C[C@@H]1O[C@H](Cl)C1=N | +45 | 416 |  |
| CCOC(Cl)=C=N | +125 | 417 | [1,3] hydrogen shift |